Lowest calculated barriers found (electronic energies, gas phase; products in contact; machine-learned potential, ±1.8 kJ/mol)

reaction, barrier, reaction energy (kJ/mol)
CCC(Cl)C[O-] >> CCC1CO1.[Cl-]  24  -72
CCC(Cl)C[O-] >> C/C=C/CO.[Cl-]  85  -94
CCC(Cl)C[O-] >> CC[C-](Cl)CO  151  80
CCC(Cl)C[O-] >> CCC(Cl)[CH-]O  251  147
C#CCC(Cl)C[O-] >> C#CCC1CO1.[Cl-]  39  -64
C#CCC(Cl)C[O-] >> C#C/C=C/CO.[Cl-]  42  -97
C#CCC(Cl)C[O-] >> [CH-]=C1CC(Cl)CO1  56  34
C#CCC(Cl)C[O-] >> ClC1C[C-]=COC1  69  8
C#CCC(Cl)C[O-] >> C#CC[C-](Cl)CO  156  83
[O-]CC(Cl)CCl >> ClCC1CO1.[Cl-]  40  -62
[O-]CC(Cl)CCl >> OC/C=C/Cl.[Cl-]  65  -81
[O-]CC(Cl)CCl >> OC/C=C\Cl.[Cl-]  69  -92
[O-]CC(Cl)CCl >> OCC(Cl)[CH-]Cl  78  64
[O-]CC(Cl)CCl >> O=CCCCl.[Cl-]  83  -170
[O-]CC(Cl)CCl >> C=CCl.C=O.[Cl-]  112  -38
[O-]CC(Cl)CCl >> C=C(Cl)CO.[Cl-]  135  -138